Calculated relative energies of isomers, kcal/mol (electronic energies, gas phase; best shapes found; from a machine-learned potential)

| isomer | energy |
|---|---|
| CCOP(=O)(CNC)OC | 0.0 |
| COP(=O)(CN(C)C)OC | 8.2 ± 0.7 |
| COP1(O)(OC)CN(C)C1 | 52.7 ± 0.7 |
| COP1(O)(CN(C)C)CO1 | 57.4 ± 0.7 |

| isomer | energy |
|---|---|
| N=CC(=S)Cl | 0.0 |
| N=C=C(S)Cl | 15.5 ± 0.3 |
| ClC1=CNS1 | 21.5 ± 0.3 |
| S=C=CNCl | 38.2 ± 0.3 |
| Cl[C@]12N[C@H]1S2 | 44.5 ± 0.3 |

| isomer | energy |
|---|---|
| CC(C)=CC/C(Br)=C/CO | 0.0 |
| C=C(C)[C@H]1C[C@H](Br)[C@H]1CO | 2.9 ± 0.7 |
| C=C(C)[C@H]1C[C@@]1(Br)CCO | 7.5 ± 0.7 |
| CC(C)=CC[C@H](Br)[C@H]1CO1 | 9.4 ± 0.7 |
| CC1(C)[C@H](CO)[C@]2(Br)C[C@H]12 | 11.4 ± 0.7 |

| isomer | energy |
|---|---|
| C=NC(O)Br | 0.0 |
| CN(Br)C=O | 3.5 ± 0.4 |
| C/N=C/OBr | 27.2 ± 0.4 |
| C/N=C\OBr | 29.6 ± 0.4 |
| CN1OC1Br | 44.6 ± 0.4 |

| isomer | energy |
|---|---|
| O=CC1CCSCN1O | 0.0 |
| O/C=C1/CCSCN1O | 7.2 ± 0.6 |
| O/C=C1\CCSCN1O | 10.1 ± 0.6 |
| O[C@H]1ON2CSCC[C@@H]12 | 11.9 ± 0.6 |
| O=CCCCSCN=O | 20.6 ± 0.6 |

| isomer | energy |
|---|---|
| CC1=C(F)C(=N)CCO1 | 0.0 |
| C=C/C(N)=C(/F)C(C)=O | 1.6 ± 0.6 |
| CC1OC=CC(N)=C1F | 6.0 ± 0.6 |
| CC1=C(F)C(N)=CCO1 | 7.1 ± 0.6 |
| C[C@]12OC=C[C@@]1(N)[C@@H]2F | 23.9 ± 0.6 |